Lowest calculated barriers found (electronic energies, gas phase; reactants and products apart; from a machine-learned potential)

# O=C=COc1ccccc1.[N-]=[N+]=N

| product | reaction energy (kcal/mol) | barrier (kcal/mol) |
|---|---|---|
| O=C1NN=NC1Oc1ccccc1 | -45.9 ± 0.9 | 23.8 ± 0.9 |
| O=C1N=NNC1Oc1ccccc1 | -39.1 ± 0.9 | 29.9 ± 1.0 |
| O=C=COC1=CC=C[C@@H]2N=NN[C@H]12 | 6.3 ± 0.9 | 36.9 ± 0.9 |
| O=C=COC1=C[C@@H]2N=NN[C@@H]2C=C1 | 7.7 ± 0.9 | 36.9 ± 0.9 |
| O=C=CO[C@@]12C=CC=C[C@@H]1NN=N2 | 7.8 ± 0.9 | 38.7 ± 0.9 |


# C=C=O.[N-]=[N+]=N

| product | reaction energy (kcal/mol) | barrier (kcal/mol) |
|---|---|---|
| CC(=O)N=[N+]=[N-] | -34.6 ± 0.4 | 24.7 ± 0.4 |
| O=C1CN=NN1 | -37.2 ± 0.4 | 25.2 ± 0.4 |
| C=C([O-])N[N+]#N | 21.2 ± 2.1 | 32.4 ± 0.4 |
| O=C1CNN=N1 | -28.2 ± 0.4 | 34.7 ± 0.4 |
| C=C(O)N=[N+]=[N-] | -13.2 ± 0.4 | 34.7 ± 0.4 |
| C=C1N=NNO1 | 16.3 ± 0.4 | 38.1 ± 0.5 |


# Br.CS(=O)C=C=O

| product | reaction energy (kcal/mol) | barrier (kcal/mol) |
|---|---|---|
| C[S+](O)/C=C(/[O-])Br | -14.1 ± 0.6 | -4.4 ± 0.5 |


# Br.CSC=C=O

| product | reaction energy (kcal/mol) | barrier (kcal/mol) |
|---|---|---|
| CSCC(=O)Br | -27.9 ± 0.5 | 13.2 ± 0.4 |
| CS/C=C(/O)Br | -8.4 ± 0.5 | 36.5 ± 0.4 |


# Br.O=C=CCCl

| product | reaction energy (kcal/mol) | barrier (kcal/mol) |
|---|---|---|
| O=C(Br)CCCl | -29.9 ± 0.5 | 12.7 ± 0.4 |
| ClCCBr.[C-]#[O+] | -20.4 ± 0.4 | 29.3 ± 0.4 |
| O/C(Br)=C/CCl | -10.7 ± 0.5 | 35.3 ± 0.4 |


# Br.O=C=C[SiH3]

| product | reaction energy (kcal/mol) | barrier (kcal/mol) |
|---|---|---|
| O=C(Br)C[SiH3] | -21.8 ± 0.4 | 13.6 ± 0.3 |
| O=C=C[SiH2]Br.[H][H] | -17.3 ± 0.4 | 30.5 ± 0.4 |
| O/C(Br)=C/[SiH3] | -3.1 ± 0.4 | 35.6 ± 0.3 |
| O/C(Br)=C\[SiH3] | -3.5 ± 0.4 | 36.5 ± 0.4 |


# Br.O=C=CCF

| product | reaction energy (kcal/mol) | barrier (kcal/mol) |
|---|---|---|
| O=C(Br)CCF | -28.5 ± 0.5 | 13.3 ± 0.4 |
| O/C(Br)=C/CF | -9.2 ± 0.5 | 36.1 ± 0.4 |


# Br.NC=C=O

| product | reaction energy (kcal/mol) | barrier (kcal/mol) |
|---|---|---|
| NCC(=O)Br | -35.3 ± 0.4 | 9.9 ± 0.3 |
| NC(Br)C=O | -28.7 ± 0.4 | 20.1 ± 0.4 |
| N/C=C(\O)Br | -17.6 ± 0.4 | 33.6 ± 0.4 |